Lowest calculated barriers found (gas phase, electronic energies; products apart; closed-shell steps only)

C[BH2-][O+]1CC1C(C)=O

| product | barrier (kJ/mol) | reaction energy (kJ/mol) |
|---|---|---|
| CBOCCC(C)=O | 170 ± 2 | -282 ± 2 |
| CBOC(C)C(C)=O | 175 ± 2 | -286 ± 2 |

C=C(C)C(=S)C(C)P

| product | barrier (kJ/mol) | reaction energy (kJ/mol) |
|---|---|---|
| CC1PC(C)(C)C1=S | 202 ± 9 | -47 ± 2 |
| CC(C)=C=S.CC=P | 238 ± 2 | 115 ± 2 |
| C=C(C)/C(S)=C(/C)P | 254 ± 2 | 7 ± 2 |
| C=CP.CC(C)=C=S | 290 ± 2 | 127 ± 2 |
| C[C@H]1CP[C@@H](C)C1=S | 301 ± 2 | -88 ± 2 |

CCC(C)(O)CCCN

| product | barrier (kJ/mol) | reaction energy (kJ/mol) |
|---|---|---|
| CC/C(C)=C/CCN.O | 292 ± 3 | 55 ± 3 |
| C=CCC(C)(O)CC.N | 312 ± 3 | 58 ± 3 |
| CCC(C)=O.CCCN | 360 ± 3 | 36 ± 3 |
| C.CCC(=O)CCCN | 362 ± 3 | 19 ± 3 |
| CC.CC(=O)CCCN | 365 ± 3 | 30 ± 3 |
| C/C=C(\C)O.CCCN | 476 ± 3 | 85 ± 3 |